Isomers, calculated energies in kcal/mol (gas phase, electronic energies; best shapes found; machine-learned potential)

C=C/C(C)=C(\Cl)C(C)Cl < C/C=C(C)/C(Cl)=C(\C)Cl < C/C=C(C)/C(Cl)=C(/C)Cl < CC1=CC[C@@]1(Cl)[C@@H](C)Cl
0.0, 0.4 ± 0.6, 0.6 ± 0.6, 3.4 ± 0.6

C/C=C/C(=O)N(C)CO < C/C=C(/C=O)N(C)CO < C[C@@H]1[C@@H]2O[C@]12N(C)CO
0.0, 17.0 ± 0.6, 75.0 ± 0.6

C[C@@H]1C[C@@H]2NCC[C@]2(CCl)O1 < C[C@@H]1C[C@@H]2NC[C@H](O1)[C@H]2CCl < C[C@@H](O)C[C@@H]1NCC=C1CCl < CC(O)/C=C/C(=C\CN)CCl
0.0, 7.9 ± 0.8, 11.5 ± 0.8, 24.6 ± 0.8

C[C@]12CC[C@H](CC1)C2 < C=C1CCC(CC)C1 < C=C(C)CC(=C)CC < C=C(C)CC/C=C/C < C=C(C)C/C=C/CC
0.0, 13.5 ± 0.3, 26.8 ± 0.3, 27.9 ± 0.3, 28.0 ± 0.3

C=C(C)C(=O)Cc1ccccc1 < O=C(Cc1ccccc1)C1CC1 < O=C1CC2=CCC=CC2C12CC2 < OC(Cc1ccccc1)=C1CC1 < O=C1CC2=C[C@@H](C=CC2)[C@H]2C[C@@H]12 < O=C1CC2=CC(C=CC2)C12CC2
0.0, 5.4 ± 0.5, 22.8 ± 0.5, 28.9 ± 0.5, 53.7 ± 0.5, 69.6 ± 0.5

N/C=C(\O)C(=S)CO < N[C@@H]1OCC(=S)[C@H]1O < N=C/C(O)=C(/S)CO < [NH2+]=C/C([O-])=C(/S)CO < N/C=C(\O)C1(S)CO1
0.0, 6.4 ± 0.6, 12.2 ± 0.6, 20.3 ± 0.6, 26.5 ± 0.6